Calculated reaction energies (electronic energies, gas phase; reactants and products apart; closed-shell steps only; from a machine-learned potential, ±0.02 eV)

From OC1=NCC2CC=C12
* C=CC1=CCN=C1O, reaction energy -1.35 eV
* O=C=NCC1C=CC1, reaction energy -0.69 eV
* C=N[C@]1(O)C2=CC[C@@H]21, reaction energy +3.12 eV
From CCP(CN)C(C)O
* C=CP(CC)CN.O, reaction energy +0.71 eV
* C=C.CC(O)PCN, reaction energy +1.52 eV
* C=P(N)(CC)C(C)O, reaction energy +0.47 eV
* C.CCP(C=O)CN, reaction energy +0.67 eV
From C=CC[C@]1(Cl)S[C@H]1C
* C=CCC(=S)C(C)Cl, reaction energy +0.02 eV
* C=CC/C(Cl)=C(/C)S, reaction energy +0.04 eV
* C=C/C=C1/SC1C.Cl, reaction energy +0.82 eV
* C=C/C=C(\Cl)C(C)S, reaction energy -0.09 eV
* C=C/C=C(/Cl)C(C)S, reaction energy -0.02 eV
* C=CCC(S)(Cl)C=C, reaction energy +0.28 eV
* C=CC.CC1=C(Cl)S1, reaction energy +2.41 eV
From CCCCOC(C)(O)/C=N/C
* CCCCO[C@]1(C)O[C@@H]1NC, reaction energy +0.68 eV
* C/N=C/C(C)=O.CCCCO, reaction energy +0.55 eV
* CCCC=O.CN/C=C(/C)O, reaction energy +0.61 eV
* C=C(/C=N/C)OCCCC.O, reaction energy +0.99 eV
* C.CCCCOC(=O)/C=N/C, reaction energy +0.05 eV
From CC1=C(Cl)N(N)O1.ClCC=C1NN1
* C=C1ON(N)[C@]1(Cl)[C@@H](CCl)C1NN1, reaction energy -1.63 eV
From FC#C/C(Br)=C1\CCO1
* FC=C=C(Br)C1=CCO1, reaction energy -0.26 eV